Loss of hydrogen chloride: 14 computed examples (gas phase, no zero-point energy; products apart; closed-shell steps only; from a machine-learned potential)

(barrier, reaction energy; kcal/mol)
CCC(F)(Cl)COC(C)C>>CC/C(F)=C\OC(C)C.Cl  54.4 ± 0.7  20.9 ± 0.7
N[C@@]12CC1=CC[C@H](Cl)C2>>Cl.NC12CC=CC=C1C2  55.2 ± 0.6  18.0 ± 0.6
C=NC#CC1(Cl)COC1>>C=NC#CC1=COC1.Cl  54.2 ± 0.6  13.6 ± 0.6
C=CC(=C)C(C)(Cl)Cl>>C=CC(=C)C(=C)Cl.Cl  49.9 ± 0.6  15.0 ± 0.6
C=CC=C=CCCCl>>C1=CC2=CC2CC1.Cl  68.7 ± 0.6  27.2 ± 0.6
C/C=C(\C=C(\C)P)C(C)Cl>>C=CC(/C=C(/C)P)=C/C.Cl  50.6 ± 0.7  17.5 ± 0.7
C=CC=C=CCCCl>>C=CC=C=CC=C.Cl  62.6 ± 0.6  15.3 ± 0.6
C/C(S)=C(\Cl)CN>>C/C(S)=C/C=N.Cl  67.5 ± 0.5  9.1 ± 0.5
OB(O)C=C=CCCl>>C=CC#CB(O)O.Cl  51.5 ± 0.6  13.7 ± 0.6
C=C=CCCl>>C#CC=C.Cl  51.6 ± 0.4  17.2 ± 0.3
N#COC[C@@H](CO)[C@H](Cl)CCl>>Cl.N#COCC(/C=C/Cl)CO  62.5 ± 0.8  20.0 ± 0.8
O=CC=C=CCCl>>C=CC#CC=O.Cl  57.0 ± 0.6  20.4 ± 0.5
ClCC=C=CCBr>>C=CC#CCBr.Cl  52.6 ± 0.5  17.0 ± 0.5
CC(C)[C@]1(Cl)C[C@H](C)C1>>CC(C)=C1CC(C)C1.Cl  50.8 ± 0.6  20.2 ± 0.6